NCc1ccco1 with 5 partners: lowest calculated barriers found (electronic energies, gas phase; relative to the pair in contact; products in contact; from a machine-learned potential, ±0.7 kcal/mol)

barrier and reaction energy in kcal/mol
methoxymethyl cation → C=O.C[NH2+]Cc1ccco1   2   -43
ammonium → N.[NH3+]Cc1ccco1   4   1
acetylium → CC(=O)[NH2+]Cc1ccco1   4   -34
dihydrogen phosphate → NCC1(OP(=O)([O-])O)C=CCO1   42   2
bromide → NC/C([O-])=C/C=C/Br   53   33